Computed reactions, easiest found (electronic energies, gas phase; products apart, ions in contact; closed-shell steps only)

C[C@@H]1C=CC[C@]1(N)Br

| product | barrier (kcal/mol) | reaction energy (kcal/mol) | kind |
|---|---|---|---|
| CC1C=CCC1=[NH2+].[Br-] | 15.9 ± 0.6 | 5.0 ± 0.6 | dissociation |
| C[C@@]1(Br)C=CC[C@@H]1N | 44.4 ± 0.6 | 0.8 ± 0.6 |  |
| CC1C=CC=C1Br.N | 70.6 ± 0.6 | 16.7 ± 0.6 | loss of ammonia |

* * *

C=C(CS)C1=C=NCC(F)O1

| product | barrier (kcal/mol) | reaction energy (kcal/mol) | kind |
|---|---|---|---|
| FC1CN=C2CC(CS)=C2O1 | 17.3 ± 0.8 | -30.2 ± 0.8 | ring closure (ring of 4) |
| C=C(CS)C(=O)C#N.C=CF | 28.2 ± 0.8 | -23.2 ± 0.8 | retro-[4+2] cycloaddition |

* * *

N=C(CC(N)=O)OCc1ccc(F)cc1

| product | barrier (kcal/mol) | reaction energy (kcal/mol) | kind |
|---|---|---|---|
| N=C([O-])CC(=[NH2+])OCc1ccc(F)cc1 | 51.2 ± 1.1 | 39.2 ± 1.1 | [1,5] hydrogen shift |
| N=C(/C=C(\[NH3+])[O-])OCc1ccc(F)cc1 | 71.8 ± 1.1 | 28.5 ± 1.1 | [1,3] hydrogen shift |
| CC(=N)OCc1ccc(F)cc1.N=C=O | 87.5 ± 1.1 | 15.3 ± 1.1 | loss of isocyanic acid |

* * *

CCC1CN=C1Br

| product | barrier (kcal/mol) | reaction energy (kcal/mol) | kind |
|---|---|---|---|
| C=N/C(Br)=C/CC | 35.6 ± 0.5 | 1.5 ± 0.5 | ring opening |
| C=N/C(Br)=C\CC | 40.9 ± 0.5 | -2.9 ± 0.5 | ring opening |
| BrC1=CCN1.C=C | 63.7 ± 0.5 | 39.4 ± 0.5 | loss of ethylene |
| CCC(C#N)CBr | 66.0 ± 0.5 | -26.1 ± 0.5 |  |
| [C-]#[N+]CC(Br)CC | 91.2 ± 2.1 | -5.2 ± 0.5 |  |

* * *

SC1CCCC(Br)=C1Cl

| product | barrier (kcal/mol) | reaction energy (kcal/mol) | kind |
|---|---|---|---|
| ClC1=CCCC=C1Br.S | 55.5 ± 0.6 | 22.1 ± 0.6 | loss of hydrogen sulfide |
| Cl[C@@]12S[C@@H]1CCC[C@H]2Br | 57.7 ± 2.1 | 1.0 ± 0.6 |  |
| Cl.SC1=C=C(Br)CCC1 | 93.2 ± 0.6 | 52.8 ± 0.6 | loss of hydrogen chloride |
| CCC/C(Br)=C(/Cl)C=S | 93.2 ± 2.1 | 19.6 ± 0.6 |  |
| C=CCC(Br)/C(Cl)=C\S | 96.8 ± 0.7 | 22.8 ± 0.6 |  |

* * *

CN/C(N)=C(/C)S

| product | barrier (kcal/mol) | reaction energy (kcal/mol) | kind |
|---|---|---|---|
| C[N-]/C([NH3+])=C(/C)S | 53.6 ± 0.5 | 46.2 ± 0.5 | [1,3] hydrogen shift |
| CNC(=N)C(C)S | 54.8 ± 0.5 | -9.1 ± 0.5 | [1,3] hydrogen shift |

* * *

N=C(Cc1ccccc1)OC[SiH3]

| product | barrier (kcal/mol) | reaction energy (kcal/mol) | kind |
|---|---|---|---|
| N#CCc1ccccc1.OC[SiH3] | 66.4 ± 0.8 | 15.1 ± 0.8 |  |
| C=[SiH2].N=C(O)Cc1ccccc1 | 75.0 ± 0.8 | 28.1 ± 0.8 |  |
| C=C1C=CC=CC1.N#COC[SiH3] | 76.1 ± 0.8 | 61.3 ± 0.8 |  |
| [SiH3]COC1=NC2(C=CC=CC2)C1 | 100.7 ± 2.2 | 43.1 ± 0.8 |  |
| [SiH3]COC1=NC2CC=CC=C2C1 | 101.6 ± 0.9 | 22.0 ± 0.8 |  |
| Cc1ccccc1.N#COC[SiH3] | 104.2 ± 0.8 | 29.2 ± 0.8 |  |
| [SiH3]CO[C@@H]1C=C2C=CC=C[C@H]2N1 | 104.7 ± 0.9 | 36.5 ± 0.8 |  |

* * *

O[C@@H]1C[C@@H](O)N(CBr)O1

| product | barrier (kcal/mol) | reaction energy (kcal/mol) | kind |
|---|---|---|---|
| O=CCC(O)ONCBr | 42.9 ± 0.6 | 6.2 ± 0.6 |  |
| O=CCC(O)N(O)CBr | 45.4 ± 0.6 | 5.4 ± 0.6 |  |
| O.OC1C=CN(CBr)O1 | 62.5 ± 0.6 | 11.3 ± 0.6 | loss of water |
| C=C(O)NCBr.O=CO | 65.2 ± 0.6 | -27.8 ± 0.6 | loss of formic acid |
| O.OC1C=CON1CBr | 67.8 ± 0.7 | 14.8 ± 0.6 | loss of water |

* * *

C/C(=C/[C@@H](S)[C@@H](C)N)CS

| product | barrier (kcal/mol) | reaction energy (kcal/mol) | kind |
|---|---|---|---|
| C[C@@H](N)[C@H](S)C[C@]1(C)CS1 | 53.5 ± 0.7 | -2.6 ± 0.7 |  |
| CC(/C=C\S)CS.CC=N | 58.4 ± 0.8 | 19.9 ± 0.7 |  |
| C=C(/C=C/C(C)N)CS.S | 60.8 ± 2.2 | 19.6 ± 0.7 | loss of hydrogen sulfide |
| C[C@@H](N)[C@@H]1S[C@@H]1[C@@H](C)CS | 67.9 ± 0.7 | -2.1 ± 0.7 |  |
| C=CC(S)/C=C(/C)CS.N | 73.6 ± 0.7 | 19.0 ± 0.7 | loss of ammonia |

* * *

CN[C@@]1(C)CCO[C@@]1(C)N

| product | barrier (kcal/mol) | reaction energy (kcal/mol) | kind |
|---|---|---|---|
| CNC(C)(CCO)C(C)=N | 51.5 ± 0.7 | 9.6 ± 0.7 |  |
| C=C(N)C(C)(CCO)NC | 56.9 ± 0.7 | 16.9 ± 0.7 |  |
| C=C1OCCC1(C)NC.N | 73.3 ± 0.7 | 18.6 ± 0.7 | loss of ammonia |
| C.C/N=C1\CCOC1(C)N | 87.4 ± 2.1 | 12.3 ± 0.7 | loss of methane |
| C.CNC1(C)CCOC1=N | 91.0 ± 2.1 | 7.2 ± 0.7 | loss of methane |

* * *

N=C(CC1CO1)OCc1cccs1

| product | barrier (kcal/mol) | reaction energy (kcal/mol) | kind |
|---|---|---|---|
| C=C1SC=C[C@@H]1NC(=O)C[C@@H]1CO1 | 47.6 ± 0.9 | -0.3 ± 0.9 | [3,3] sigmatropic shift |
| CC(=O)CC(=N)OCc1cccs1 | 62.6 ± 2.2 | -28.4 ± 0.9 |  |
| N#CCC1CO1.OCc1cccs1 | 64.4 ± 0.9 | 12.1 ± 0.9 |  |
| N=C(CC1CO1)O/C=C\C=C/C=S | 100.8 ± 0.9 | 29.5 ± 0.9 |  |

* * *

O=CC1=NC(Cl)S1

| product | barrier (kcal/mol) | reaction energy (kcal/mol) | kind |
|---|---|---|---|
| O=CC(=S)/N=C/Cl | 17.5 ± 0.5 | -3.5 ± 0.5 | ring opening |
| N#CC=O.S=CCl | 54.0 ± 0.5 | 11.4 ± 0.5 | retro-[2+2] cycloaddition |
| [O-]/C=C1/[NH+]=C(Cl)S1 | 57.2 ± 0.5 | 19.8 ± 0.5 | [1,2] hydrogen shift |
| O=CC1(Cl)N=CS1 | 64.5 ± 2.1 | 3.6 ± 0.5 | [1,3] shift of a group |
| Cl.O=C=C1N=CS1 | 71.0 ± 0.5 | 24.0 ± 0.5 | loss of hydrogen chloride |